Easiest reactions found, calculated (electronic energies, gas phase; reactants and products apart; closed-shell steps only; from a machine-learned potential)

**CC/C(O)=C(/CC)ON**
1. CCC(=O)C(CC)ON; barrier 63.3 ± 0.6 kcal/mol, reaction energy -13.1 ± 0.6 kcal/mol  ([1,3] hydrogen shift)
2. C.C=C(ON)C(=O)CC; barrier 66.1 ± 0.7 kcal/mol, reaction energy 5.6 ± 0.6 kcal/mol  (loss of methane)
3. CC.CCC(=C=O)ON; barrier 92.3 ± 0.6 kcal/mol, reaction energy 25.0 ± 0.6 kcal/mol  (loss of ethane)

* * *

**CO/C(C)=C/[SiH](C)C**
1. CC#C[SiH](C)C.CO; barrier 75.2 ± 0.6 kcal/mol, reaction energy 25.8 ± 0.6 kcal/mol  (loss of methanol)
2. C.C=C(/C=[SiH]/C)OC; barrier 80.1 ± 0.6 kcal/mol, reaction energy 48.2 ± 0.6 kcal/mol  (loss of methane)
3. C=C=C[SiH](C)C.CO; barrier 83.0 ± 0.6 kcal/mol, reaction energy 33.7 ± 0.6 kcal/mol  (loss of methanol)
4. C#CC.CO[SiH](C)C; barrier 86.3 ± 0.6 kcal/mol, reaction energy 12.3 ± 0.6 kcal/mol
5. C/C=C\[SiH](C)C.C=O; barrier 99.6 ± 0.6 kcal/mol, reaction energy 19.8 ± 0.6 kcal/mol  (loss of formaldehyde)

* * *

**CC[C@H]1N[C@@H]1N.N=C(N)C(=O)F**
1. CC[C@H]1N[C@@H]1NC(=O)C(=N)N.F; barrier 18.4 ± 0.8 kcal/mol, reaction energy -15.9 ± 0.8 kcal/mol
2. CC[C@@H]1[C@@H](N)N1C(=N)C(=O)F.N; barrier 55.4 ± 0.9 kcal/mol, reaction energy 0.1 ± 0.9 kcal/mol

* * *

**CCSC(C#N)(NO)C(=O)Br**
1. CC=S.N=C=C(NO)C(=O)Br; barrier 49.6 ± 0.8 kcal/mol, reaction energy 37.6 ± 0.8 kcal/mol
2. CC=S.N#C/C(NO)=C(\O)Br; barrier 50.6 ± 0.8 kcal/mol, reaction energy 32.4 ± 0.8 kcal/mol
3. CCS.N#C/C(=N\O)C(=O)Br; barrier 51.1 ± 2.1 kcal/mol, reaction energy 10.8 ± 0.8 kcal/mol
4. CCS/C(C#N)=C(\O)Br.N=O; barrier 51.9 ± 0.8 kcal/mol, reaction energy 38.8 ± 0.8 kcal/mol
5. CCSNC(O)(C#N)C(=O)Br; barrier 53.7 ± 0.8 kcal/mol, reaction energy -25.7 ± 0.8 kcal/mol
6. CCSC(=C=N)C(=O)Br.N=O; barrier 54.4 ± 0.8 kcal/mol, reaction energy 39.9 ± 0.8 kcal/mol

* * *

**CON(C#N)SCCN**
1. C=O.N=C=NSCCN; barrier 29.1 ± 0.6 kcal/mol, reaction energy -21.9 ± 0.6 kcal/mol  (loss of formaldehyde)
2. CO[S+](CCN)N=C=[N-]; barrier 30.8 ± 2.1 kcal/mol, reaction energy -23.5 ± 0.6 kcal/mol  ([1,2] shift of a group)
3. CON=C=N.NCC=S; barrier 43.4 ± 0.6 kcal/mol, reaction energy 20.3 ± 0.6 kcal/mol

* * *

**C=C=C1C[C@](C)(O)S[C@@H]1F**
1. C=C=C(CC(C)=O)C(F)S; barrier 47.9 ± 0.7 kcal/mol, reaction energy 8.2 ± 0.7 kcal/mol
2. C.C=C=C1CC(=O)SC1F; barrier 88.0 ± 0.7 kcal/mol, reaction energy 4.1 ± 0.7 kcal/mol  (loss of methane)